Isomers, calculated energies in kcal/mol (electronic energies, gas phase; best shapes found; ±0.6 kcal/mol)

| isomer | energy |
|---|---|
| C[C@H]1C(=O)SP[C@H]1C | 0.0 |
| CC1=C(O)SPC1C | 16.3 |
| C[C@H]1P(S)[C@@]1(C)C=O | 24.3 |
| CC(=C=O)C(C)PS | 30.1 |
| C[C@]1(C=O)C[C@H]1PS | 33.2 |

| isomer | energy |
|---|---|
| CCC(=O)N1[C@H](C)O[C@]1(C)F | 0.0 |
| C=C(F)N(C(=O)CC)C(C)O | 4.1 |
| CCC(=O)C/C(F)=N/C(C)O | 6.8 |
| C/C=C([O-])\[N+](=C(/C)F)C(C)O | 38.7 |

| isomer | energy |
|---|---|
| CCN1CCOC1=S | 0.0 |
| CC/N=C1\OCCS1 | 8.3 |
| C/C=N\C1(S)CCO1 | 35.5 |
| CC/[N+]([S-])=C1/CCO1 | 40.7 |
| CCN1SC12CCO2 | 48.6 |

| isomer | energy |
|---|---|
| [O-][N+]#CC1CCC1 | 0.0 |
| ON=C=C1CCC1 | 10.6 |
| O/N=C1/[C@@H]2CC[C@H]12 | 15.3 |
| ON=C1[C@@H]2C[C@H]1C2 | 17.5 |

| isomer | energy |
|---|---|
| C=C1S[C@H](C)[C@H]2CC[C@H]12 | 0.0 |
| C/C=C1/CCC1C(C)=S | 0.6 |
| CC(=S)[C@]12CC[C@H]1[C@@H]2C | 5.6 |
| C=C[C@]12CC[C@H]1[C@]2(C)S | 13.2 |

| isomer | energy |
|---|---|
| C=CCC(C)[SiH2]O | 0.0 |
| CC1([SiH3])CCCO1 | 33.3 |
| C=CCC(C)(O)[SiH3] | 42.3 |
| C[C@H]1C[C@](C)([SiH3])O1 | 46.4 |